Easiest reactions found, calculated (electronic energies, gas phase; products apart; closed-shell steps only)

From CC1=C(CBr)ON1
  CC(=N)C(=O)CBr   activation energy 0.85 ± 0.02 eV, ΔE = -2.62 ± 0.02 eV

---

From CNC(C)[BH2-][N+]12OC1CC2O
  BN([C@H](O)CC=O)[C@H](C)NC   activation energy 0.41 ± 0.04 eV, ΔE = -3.54 ± 0.03 eV
  CN[C@H](C)BN[C@@H](O)CC=O   activation energy 0.47 ± 0.03 eV, ΔE = -4.05 ± 0.03 eV

---

From CNCC(C)(C)NC
  C.C/N=C(\C)CNC   activation energy 3.56 ± 0.09 eV, ΔE = +0.58 ± 0.02 eV
  CN1CNC(C)(C)C1.[H][H]   activation energy 4.37 ± 0.02 eV, ΔE = +0.82 ± 0.02 eV
  C=NC.CNC(C)C   activation energy 4.41 ± 0.03 eV, ΔE = +0.89 ± 0.02 eV
  CN=C(C)C.CNC   activation energy 4.46 ± 0.02 eV, ΔE = +0.74 ± 0.02 eV
  CCC(C)(NC)NC   activation energy 4.61 ± 0.02 eV, ΔE = -0.03 ± 0.02 eV